Isomers by computed energy, eV (gas phase, no zero-point energy; best shapes found; machine-learned potential, ±0.016 eV)

| isomer | energy |
|---|---|
| CC1(N)CC(Cl)(Cl)CN1 | 0.00 |
| CC(=N)CC(Cl)(Cl)CN | 0.31 |
| C=C(N)CC(Cl)(Cl)CN | 0.42 |
| C/C(N)=C\C(Cl)(Cl)CN | 0.46 |
| C[C@@]1(N)CC(Cl)(Cl)[C@@H]1N | 0.57 |

| isomer | energy |
|---|---|
| CC(F)(Cl)Cl | 0.00 |
| FC(Cl)CCl | 0.07 |
| FCC(Cl)Cl | 0.24 |

| isomer | energy |
|---|---|
| C[SiH2]C(C)=N | 0.00 |
| C=C(N)[SiH2]C | 0.04 |
| C/[SiH]=C(/C)N | 0.97 |
| C[SiH-]CC=[NH2+] | 1.44 |
| C=C([NH3+])[SiH-]C | 2.63 |
| [CH-]=C([NH3+])[SiH2]C | 2.83 |

| isomer | energy |
|---|---|
| C1=NCPS1 | 0.00 |
| S=CN1CP1 | 1.33 |
| [S-][N+]1=CPC1 | 1.94 |
| C1PC2SN12 | 2.30 |

| isomer | energy |
|---|---|
| CC1=CC(C)(NN)CN1 | 0.00 |
| CC#CC(C)(CN)NN | 1.21 |
| CC1NCC2(C)[C-]1[NH+]2N | 2.59 |

| isomer | energy |
|---|---|
| CC(O)(C=O)OCO | 0.00 |
| C=C(OCO)C(O)O | 0.41 |
| C[C@@]1(OCO)O[C@H]1O | 0.73 |